Computed reactions, easiest found (gas phase, no zero-point energy; products apart; closed-shell steps only)

Reactant: CCC=C=C(CO)CS
Product: C=S.CCCC#CCO
Barrier: 45 ± 1 kcal/mol
Reaction energy: +30 ± 1 kcal/mol

Reactant: CCC=C=C(CO)CS
Product: C=O.CCCC#CCS
Barrier: 47 ± 1 kcal/mol
Reaction energy: +22 ± 1 kcal/mol

Reactant: CCC=C=C(CO)CS
Product: C=C(C#CCC)CO.S
Barrier: 61 ± 1 kcal/mol
Reaction energy: +19 ± 1 kcal/mol

Reactant: CCC=C=C(CO)CS
Product: C#CC(CO)CS.C=C
Barrier: 64 ± 1 kcal/mol
Reaction energy: +33 ± 1 kcal/mol

Reactant: CCC=C=C(CO)CS
Product: CC/C=C/C1(CS)CO1
Barrier: 72 ± 1 kcal/mol
Reaction energy: -1 ± 1 kcal/mol

Reactant: CCC=C=C(CO)CS
Product: C=S.CCC=C=CCO
Barrier: 82 ± 1 kcal/mol
Reaction energy: +30 ± 1 kcal/mol

Reactant: C=C=N[C@@](CC)(OC)[C@@H](C)Cl
Product: C/C=C(\OC)C(C)Cl.CC#N
Barrier: 34 ± 1 kcal/mol
Reaction energy: -5 ± 1 kcal/mol

Reactant: C=C=N[C@@](CC)(OC)[C@@H](C)Cl
Product: C=C/N=C(\CC)C(C)Cl.C=O
Barrier: 47 ± 1 kcal/mol
Reaction energy: +7 ± 1 kcal/mol

Reactant: COC1=NC1(F)F
Product: COC#[N+][C-](F)F
Barrier: 42 ± 1 kcal/mol
Reaction energy: +15 ± 1 kcal/mol

Reactant: COC1=NC1(F)F
Product: COC1(F)N=C1F
Barrier: 61 ± 1 kcal/mol
Reaction energy: +9 ± 1 kcal/mol

Reactant: COC1=NC1(F)F
Product: COC(F)(F)C#N
Barrier: 63 ± 1 kcal/mol
Reaction energy: -31 ± 1 kcal/mol

Reactant: O=C=C1CB[C@@H]2CC[C@]2(Cl)C1
Product: O=C=C1CB2CCCC2(Cl)C1
Barrier: 41 ± 1 kcal/mol
Reaction energy: -18 ± 1 kcal/mol

Reactant: O=C=C1CB[C@@H]2CC[C@]2(Cl)C1
Product: Cl.O=C=C1CBC2=C(CC2)C1
Barrier: 50 ± 1 kcal/mol
Reaction energy: +20 ± 1 kcal/mol

Reactant: O=C=C1CB[C@@H]2CC[C@]2(Cl)C1
Product: Cl.O=C=C1CBC2CC=C2C1
Barrier: 55 ± 1 kcal/mol
Reaction energy: +29 ± 1 kcal/mol

Reactant: O=C=C1CB[C@@H]2CC[C@]2(Cl)C1
Product: C=C.O=C=C1CBC=C(Cl)C1
Barrier: 68 ± 2 kcal/mol
Reaction energy: +18 ± 1 kcal/mol

Reactant: O=C=C1CB[C@@H]2CC[C@]2(Cl)C1
Product: O=C[C@]12CB[C@@H]3C[C@H]1[C@]3(Cl)C2
Barrier: 73 ± 2 kcal/mol
Reaction energy: +7 ± 1 kcal/mol

Reactant: O=C=C1CB[C@@H]2CC[C@]2(Cl)C1
Product: O[C][C@]12CB[C@@H]3[C@H]1C[C@]3(Cl)C2
Barrier: 84 ± 1 kcal/mol
Reaction energy: +46 ± 1 kcal/mol

Reactant: CO[C@@]1(N)NNCC[C@]1(C)N
Product: COC1=NNCCC1(C)N.N
Barrier: 65 ± 1 kcal/mol
Reaction energy: +6 ± 1 kcal/mol

Reactant: CO[C@@]1(N)NNCC[C@]1(C)N
Product: C=C1CCNNC1(N)OC.N
Barrier: 73 ± 1 kcal/mol
Reaction energy: +19 ± 1 kcal/mol

Reactant: CO[C@@]1(N)NNCC[C@]1(C)N
Product: CO[C@@]1(N)[NH2+]N[CH-]C[C@]1(C)N
Barrier: 80 ± 1 kcal/mol
Reaction energy: +71 ± 1 kcal/mol

Reactant: CO[C@@]1(N)NNCC[C@]1(C)N
Product: COC(=N)NNCC[C-](C)[NH3+]
Barrier: 80 ± 1 kcal/mol
Reaction energy: +66 ± 1 kcal/mol

Reactant: CO[C@@]1(N)NNCC[C@]1(C)N
Product: C.COC1(N)NNCCC1=N
Barrier: 87 ± 2 kcal/mol
Reaction energy: +20 ± 1 kcal/mol

Reactant: C=C1C[C@@H]2CC[C@@]1(C(=O)F)N2
Product: C=C(C)C1(C(=O)F)CCC=N1
Barrier: 68 ± 2 kcal/mol
Reaction energy: +4 ± 1 kcal/mol

Reactant: C=C1C[C@@H]2CC[C@@]1(C(=O)F)N2
Product: C#CCC1CC/C(=C(\O)F)N1
Barrier: 73 ± 1 kcal/mol
Reaction energy: +47 ± 1 kcal/mol

Reactant: C=C1C[C@@H]2CC[C@@]1(C(=O)F)N2
Product: C=C(C)C1(C(=O)F)CC=CN1
Barrier: 81 ± 1 kcal/mol
Reaction energy: +9 ± 1 kcal/mol

Reactant: C=C1C[C@@H]2CC[C@@]1(C(=O)F)N2
Product: C=C1C[C@@H]2CC[C@@]13N2[C@]3(O)F
Barrier: 82 ± 1 kcal/mol
Reaction energy: +68 ± 1 kcal/mol

Reactant: C=C1C[C@@H]2CC[C@@]1(C(=O)F)N2
Product: C[C@]12C[C@@H]3CC[C@@]1(C(=O)F)N32
Barrier: 87 ± 1 kcal/mol
Reaction energy: +19 ± 1 kcal/mol

Reactant: C=C1C[C@@H]2CC[C@@]1(C(=O)F)N2
Product: C=C1CCCCN=C1C(=O)F
Barrier: 103 ± 2 kcal/mol
Reaction energy: +9 ± 1 kcal/mol

Reactant: O/C(Br)=C1/SC1Br
Product: [OH+]=C(Br)/C([S-])=C\Br
Barrier: 23 ± 2 kcal/mol
Reaction energy: +20 ± 2 kcal/mol

Reactant: O/C(Br)=C1/SC1Br
Product: Br.O=C(Br)C1=CS1
Barrier: 35 ± 1 kcal/mol
Reaction energy: +23 ± 1 kcal/mol

Reactant: O/C(Br)=C1/SC1Br
Product: Br.O=C=C1SC1Br
Barrier: 49 ± 1 kcal/mol
Reaction energy: +15 ± 1 kcal/mol

Reactant: O/C(Br)=C1/SC1Br
Product: O/C(Br)=C(\Br)C=S
Barrier: 52 ± 1 kcal/mol
Reaction energy: -16 ± 1 kcal/mol

Reactant: CC(C)C(C)(ON)C(=O)Br
Product: C/C(=C(/O)Br)C(C)C.N=O
Barrier: 55 ± 1 kcal/mol
Reaction energy: +45 ± 1 kcal/mol

Reactant: CC(C)C(C)(ON)C(=O)Br
Product: C=C(C(=O)Br)C(C)C.NO
Barrier: 76 ± 1 kcal/mol
Reaction energy: +18 ± 1 kcal/mol